Calculated reactions (electronic energies, gas phase; closed-shell steps only; from a machine-learned potential)

CC(C)[CH:3]([SiH2:2][CH3:1])[OH:4] → CC(C)[CH:3]([CH3:1])[SiH2:2][OH:4] (rearrangement): broken C1–Si2, C3–O4; formed C1–C3, Si2–O4; barrier 60.0 ± 0.5 kcal/mol

CC(C(O)[SiH2:1]C)[CH3:2] → C[C@H]1[C@H](O)[Si@@H:1](C)[CH2:2]1.[H:3][H:4] (loss of hydrogen): broken Si1–H3, C2–H4; formed Si1–C2, H3–H4; barrier 83.2 ± 0.5 kcal/mol

C[SiH2][CH:1](C(C)C)[OH:2] → C[SiH2][C:1](C(C)C)=[O:2].[H:3][H:4] (loss of hydrogen): broken C1–H3, O2–H4; formed H3–H4; barrier 89.2 ± 0.5 kcal/mol

C[SiH2][CH:1]([OH:2])[CH:3](C)C → C[CH2:3]C.C[SiH2][CH:1]=[O:2] (fragmentation): broken C1–C3, O2–H4; formed C3–H4; barrier 90.5 ± 0.5 kcal/mol

C[C@@H]1[CH:1]=N[NH:2][C@:3]12CCCC2=[S:4] → C[C@@H]1[C@H:1](N=[NH:2])[S:4]C2=[C:3]1CCC2 ([3,3] sigmatropic shift): broken N2–C3; formed C1–S4; barrier 34.1 ± 0.8 kcal/mol

C[C@H]1[C@@]2(CCC[C:3]2=[S:4])[NH:2]N=[CH:1]1 → C[C@H]1[C@]23CCC[C@@H:3]2[S:4][C@H:1]1N=[N:2]3 (rearrangement): broken N2–H5; formed C1–S4, C3–H5; barrier 44.3 ± 0.8 kcal/mol

C[C@H]1[C@@]2(CCCC2=S)N[N:2]=[CH:1]1 → C[C@H]1[C@@]2(CCCC2=S)N[NH:2][C:1]1 ([1,2] hydrogen shift): broken C1–H3; formed N2–H3; barrier 76.2 ± 0.8 kcal/mol

CC(=[S:1])[C:2](C)(C)[O:3][CH:4](C)C → CC([SH:1])=[C:2](C)C.C[C:4](C)=[O:3] (loss of acetone): broken C2–O3, C4–H5; formed S1–H5; barrier 39.5 ± 0.7 kcal/mol

CC(=S)C(C)(C)[O:1][CH:2](C)[CH3:3] → CC(=S)C(C)(C)[OH:1].C[CH:2]=[CH2:3] (loss of propene): broken O1–C2, C3–H4; formed O1–H4; barrier 66.8 ± 0.7 kcal/mol

CC(=S)[C:1](C)([CH3:2])[O:3]C(C)C → CC(=S)[C:1](C)=[CH2:2].CC(C)[OH:3] (fragmentation): broken C1–O3, C2–H4; formed O3–H4; barrier 71.2 ± 0.7 kcal/mol

CC(O[C:2](C)(C)[C:1](C)=S)[CH3:3] → CC(O[CH:2](C)C)[CH2:3][C:1](C)=S (rearrangement): broken C1–C2, C3–H4; formed C1–C3, C2–H4; barrier 92.6 ± 0.7 kcal/mol

O=[C:1](C(O)C[OH:3])[O:2]C#CF → FC#C[OH:2].O=[C:1]1C(O)C[O:3]1 (fragmentation): broken C1–O2, O3–H4; formed C1–O3, O2–H4; barrier 49.5 ± 0.7 kcal/mol

O=[C:1]([O:2]C#[C:3]F)[CH:4](O)CO → F[CH:3]=C=[O:2].O=[C:1]=[C:4](O)CO (fragmentation): broken C1–O2, C4–H5; formed C3–H5; barrier 50.8 ± 0.7 kcal/mol

OC(C[OH:3])[C:2](OC#CF)=[O:1] → O[C@H]1C[O:3][C@@:2]1(OC#CF)[OH:1] (rearrangement): broken O3–H4; formed O1–H4, C2–O3; barrier 57.8 ± 0.7 kcal/mol

OCC([C:2](OC#CF)=[O:1])[OH:3] → OC[C@H]1[C@:2](OC#CF)([OH:1])[O:3]1 (rearrangement): broken O3–H4; formed O1–H4, C2–O3; barrier 59.0 ± 0.7 kcal/mol

O=C(OC#[C:1]F)C(CO)[OH:2] → O=C1O[C][C@H:1](F)[O:2][C@H]1CO (rearrangement): broken O2–H3; formed C1–O2, C1–H3; barrier 61.5 ± 2.1 kcal/mol